Computed reactions and their energies (gas phase, electronic energies; reactants and products apart; closed-shell steps only)

CP(N)CF.N#C/C(Br)=C/O

| product | reaction energy (kcal/mol) |
|---|---|
| CF.CP(N)O/C=C(\Br)C#N | -12.6 ± 0.8 |

C=N[SiH2]O/C=C/C

| product | reaction energy (kcal/mol) |
|---|---|
| C=N[SiH2]C(C)C=O | +16.0 ± 0.5 |
| CC1CN=[SiH]OC1 | +1.9 ± 0.5 |
| C#N.C/C=C/O[SiH3] | +25.0 ± 0.5 |
| C#CC.C=N[SiH2]O | +26.7 ± 0.5 |

CC(C)[C@]1(C)O[C@@H]1N[SiH3]

| product | reaction energy (kcal/mol) |
|---|---|
| CC(C)C(C)(O)/C=N/[SiH3] | -11.0 ± 0.6 |
| CC(C)C(=O)C(C)N[SiH3] | -18.7 ± 0.6 |
| CC(C)C(C)(C=O)N[SiH3] | -12.9 ± 0.6 |
| C=C(C(C)C)C(O)N[SiH3] | -4.6 ± 0.6 |
| CC(C)C(C)C(=O)N[SiH3] | -37.8 ± 0.6 |
| CC(C)=C(C)C(O)N[SiH3] | -6.4 ± 0.6 |
| CC(C)C(C)([SiH3])OC=N | +4.0 ± 0.6 |

CC(N=O)SC1=NN1

| product | reaction energy (kcal/mol) |
|---|---|
| C/C(N=O)=[S+]/C(=N)[NH-] | -14.5 ± 2.1 |
| CC(N[O-])[S+]=C1N=N1 | +12.0 ± 2.1 |
| N=C1NCC(N=O)S1 | -65.9 ± 0.6 |
| C/C(=N/O)SC1=NN1 | -19.5 ± 0.6 |

C=C1CC1=S.CC(=O)C(=O)F

| product | reaction energy (kcal/mol) |
|---|---|
| CC1(C(=O)F)OCC2=C(C2)S1 | -9.9 ± 0.8 |
| CC(=O)C1(F)OCC2=C(C2)S1 | -0.3 ± 0.8 |
| CC1(C(=O)F)CC2=C(C2)SO1 | -6.9 ± 0.8 |
| CC(O)(CC1=CC1=S)C(=O)F | -28.7 ± 0.8 |
| C=C1C=C1SC(C)(O)C(=O)F | -6.8 ± 0.8 |
| C=C(OC1(S)CC1=C)C(=O)F | -10.9 ± 0.8 |

O=C(Br)C#CC[SiH3]

| product | reaction energy (kcal/mol) |
|---|---|
| O=C=C=C(Br)C[SiH3] | +4.2 ± 0.5 |
| O=C1C(Br)=C1C[SiH3] | +12.8 ± 0.5 |
| Br.O=C=C=C=C[SiH3] | +25.2 ± 0.5 |
| C=C=C=C(Br)O[SiH3] | +4.7 ± 0.5 |
| OC(Br)=C=C=C[SiH3] | +22.5 ± 0.5 |
| BrC1=C=CC[SiH2]O1 | -8.6 ± 0.5 |

CO/C([SiH3])=C\C=C(\N)N=C=O

| product | reaction energy (kcal/mol) |
|---|---|
| COC1([SiH3])C=CC(N)=NC1=O | -12.9 ± 0.8 |
| CO/C([SiH3])=C\C1C(=O)N=C1N | +6.6 ± 0.8 |
| CO/C([SiH3])=C1\CC(N)=NC1=O | -19.4 ± 0.8 |
| CC(N)(/C=C\C(=O)[SiH3])N=C=O | -6.0 ± 0.8 |

C[C@H]1[C@@H]2S[C@]12C.N#COC1=NS1

| product | reaction energy (kcal/mol) |
|---|---|
| C[C@H]1[C@@H]2SN=C(OC#N)S[C@]12C | -81.2 ± 0.8 |

NC1(SOS)ONCC12CC2

| product | reaction energy (kcal/mol) |
|---|---|
| N=C1ONCC12CC2.SOS | +15.5 ± 0.8 |

C=C1CC1Cl.Cc1ccoc1O

| product | reaction energy (kcal/mol) |
|---|---|
| C[C@]1(C[C@H]2C[C@H]2Cl)C=COC1=O | -46.8 ± 0.8 |
| C[C@]1(C[C@@H]2C[C@@H]2Cl)C=COC1=O | -47.7 ± 0.8 |
| CC1=C(O)OC[C@H]1CC1=C[C@H]1Cl | -4.9 ± 0.8 |

C[C@H]1CCN[C@@H]1C=O

| product | reaction energy (kcal/mol) |
|---|---|
| C[C@H]1CCN2[C@@H]1[C@@H]2O | +17.6 ± 0.6 |
| C=CCCN/C=C/O | +28.1 ± 0.6 |
| C[C@H]1CCN2[C@@H]1[C@H]2O | +61.4 ± 0.6 |
| C[C@H]1[CH-]C[NH2+][C@@H]1C=O | +68.3 ± 0.6 |
| CCCCNC=C=O | +24.0 ± 0.6 |

CCO[C@]1(N)ON[C@@H]1C

| product | reaction energy (kcal/mol) |
|---|---|
| CCOC(=N)C(C)NO | -13.3 ± 0.6 |
| CC=N.CCOC(N)=O | -53.7 ± 0.6 |
| C=C.C[C@H]1NO[C@@]1(N)O | +16.8 ± 0.6 |